[1,5] shift of a group, calculated barrier and reaction energy (electronic energies, gas phase; closed-shell steps only; machine-learned potential)

barrier, reaction energy in eV
- NCN(OC=O)C1CCN=N1 → NCN([O-])C1CC[N+](C=O)=N1: 1.87 ± 0.03, 0.73 ± 0.03
- C/C(C#N)=C1/CN1O → CC1=C=NC/C1=N/O: 2.08 ± 0.09, 1.24 ± 0.09
- C/N=C(O)/C(N)=C1/NS1 → Cn1sc(=N)c(N)c1O: 0.57 ± 0.03, -1.48 ± 0.03
- C/C=C/C=C(/C)CO → C=C(C)/C=C\C(C)O: 2.54 ± 0.02, 0.08 ± 0.01
- COC1C=CC=C1C → COC1C=CC(C)=C1: 2.34 ± 0.01, 0.02 ± 0.01
- CC(C)Oc1ccnn1Cl → CC(C)OC1(Cl)C=CN=N1: 1.43 ± 0.03, -0.08 ± 0.03